Isomers, calculated energies in kcal/mol (electronic energies, gas phase; best shapes found; from a machine-learned potential, ±0.7 kcal/mol)

CC1=C(C#N)C(=O)OC(C)C1 < C/C=C\C(C)=C(\C#N)C(=O)O ≈ CC1=CC(C)=C(C#N)C(O)O1 < CC1=CC(C)OC(O)=C1C#N ≈ CC1=C(C#N)C(C)(O)OC=C1 < CC1=CC(C)OC(=O)C1=C=N < C/C(=C/C(C)O)C(=C=O)C#N
0, 13, 13, 14, 14, 23, 37

---

CCC(C)C1=C=CNN1C < C#C/C(=C(\C)CC)N(C)N < C=C=C(C(=C)CC)N(C)N < C#C[C-](C(C)CC)[N+](C)=N ≈ C=C=C(N(C)N)C1(C)CC1
0, 2, 3, 9, 9

---

FC(F)c1ccccc1 < FC(F)=C1C=CCC=C1 < F/C=C1\C=CC=CC1F
0, 31, 37

---

CC1=C[C@H]2[C@@H]3CC[C@@H](C3)[C@H]2O1 < CC(=O)CC1=C[C@H]2CC[C@@H]1C2 < O=C1CC2(C1)C[C@H]1CC[C@@H]2C1
0, 8, 9